Computed reactions and their energies (gas phase, no zero-point energy; products apart; from a machine-learned potential, ±0.6 kcal/mol)

reaction, reaction energy (kcal/mol)
C=CC(N)C1=C(C)C1>>C=CC([NH3+])C1=C([CH2-])C1  51.6
C=CC(N)C1=C(C)C1>>CC1=C[C@@]12[C@@H](C)[C@@H]2N  13.7
C=CC(N)C1=C(C)C1>>C#C.CC1C/C1=C\N  23.7
C=CC(N)C1=C(C)C1>>C[C@@]12C[C@H]3[C@@H](N)C31C2  17.1
C=CC(N)C1=C(C)C1>>C[C@@]12C[C@H]3[C@@H](N)[C@]31C2  17.6
C/C=N/C(Cl)(Cl)C(C)N>>CC=N.CCN=C(Cl)Cl  22.3
C/C=N/C(Cl)(Cl)C(C)N>>C=CN.CCN=C(Cl)Cl  25.3
C/C=N/C(Cl)(Cl)C(C)N>>C=CNC(Cl)(Cl)C(C)N  3.1
C/C=N/C(Cl)(Cl)C(C)N>>C[C@@H]1C[C@@H](N)C(Cl)(Cl)N1  -13.1